Calculated reactions, lowest barriers found (electronic energies, gas phase; reactants and products apart; closed-shell steps only)

Reactant: FCNC[SiH3].OC1(O)CCC1
Product: OC(O)(CF)CCCNC[SiH3]
Barrier: 114.1 ± 2.2 kcal/mol
Reaction energy: -18.6 ± 0.8 kcal/mol

* * *

Reactant: C=N/C=N\C(C)(F)CC
Product: CC/C(C)=N\C=N/CF
Barrier: 29.2 ± 0.6 kcal/mol
Reaction energy: -1.7 ± 0.6 kcal/mol

* * *

Reactant: CC/C(C)=C(\CC)C1(F)CC1
Product: C=C(CC)C(CC)=C1CC1.F
Barrier: 60.5 ± 0.8 kcal/mol
Reaction energy: 18.2 ± 0.8 kcal/mol

Reactant: CC/C(C)=C(\CC)C1(F)CC1
Product: C=C(CC)/C(CC)=C(\F)CC
Barrier: 63.7 ± 0.8 kcal/mol
Reaction energy: -10.2 ± 0.8 kcal/mol

Reactant: CC/C(C)=C(\CC)C1(F)CC1
Product: C.C=C(/C(C)=C/C)C1(F)CC1
Barrier: 79.7 ± 0.8 kcal/mol
Reaction energy: 16.9 ± 0.8 kcal/mol

* * *

Reactant: C=CC(O)=C=N.CC(O)(Br)C=N
Product: C=C[C@@](O)(C#N)[C@H](N)[C@@](C)(O)Br
Barrier: 8.4 ± 0.9 kcal/mol
Reaction energy: -45.0 ± 0.8 kcal/mol

Reactant: C=CC(O)=C=N.CC(O)(Br)C=N
Product: C=C/C(O)=C([NH-])/[NH+]=C/C(C)(O)Br
Barrier: 29.4 ± 0.9 kcal/mol
Reaction energy: -1.2 ± 2.2 kcal/mol

* * *

Reactant: ONC1=C(Cl)C=C=CO1
Product: C#C/C=C(/Cl)C(=O)NO
Barrier: 4.6 ± 0.6 kcal/mol
Reaction energy: -31.0 ± 0.7 kcal/mol

Reactant: ONC1=C(Cl)C=C=CO1
Product: ONC1OC#CC=C1Cl
Barrier: 77.8 ± 0.6 kcal/mol
Reaction energy: 36.1 ± 0.6 kcal/mol

* * *

Reactant: COC1(C)CC1(C)C
Product: C=C(CC(C)C)OC
Barrier: 71.5 ± 2.0 kcal/mol
Reaction energy: -11.2 ± 0.3 kcal/mol

Reactant: COC1(C)CC1(C)C
Product: COCC(C)=C(C)C
Barrier: 73.0 ± 2.0 kcal/mol
Reaction energy: -4.0 ± 0.3 kcal/mol

Reactant: COC1(C)CC1(C)C
Product: CC1=CC1(C)C.CO
Barrier: 80.9 ± 0.4 kcal/mol
Reaction energy: 39.4 ± 0.3 kcal/mol

* * *

Reactant: C#CC(=C)OC(Br)C(=C)C
Product: C#CC(=O)CC/C(C)=C\Br
Barrier: 34.3 ± 0.7 kcal/mol
Reaction energy: -16.2 ± 0.7 kcal/mol

Reactant: C#CC(=C)OC(Br)C(=C)C
Product: C#CC(=O)CC/C(C)=C/Br
Barrier: 36.6 ± 0.7 kcal/mol
Reaction energy: -15.8 ± 0.7 kcal/mol

Reactant: C#CC(=C)OC(Br)C(=C)C
Product: C=C(C)C(=O)Br.C=C=C=C
Barrier: 50.1 ± 0.7 kcal/mol
Reaction energy: 6.0 ± 0.7 kcal/mol

Reactant: C#CC(=C)OC(Br)C(=C)C
Product: C[C@@]12C=C=C(CC1)O[C@H]2Br
Barrier: 52.7 ± 2.1 kcal/mol
Reaction energy: 13.9 ± 0.7 kcal/mol

* * *

Reactant: CC(F)(CO)C(N)N
Product: CC(F)(C=N)CO.N
Barrier: 56.1 ± 0.6 kcal/mol
Reaction energy: 15.0 ± 0.6 kcal/mol

Reactant: CC(F)(CO)C(N)N
Product: CC(CO)=C(N)N.F
Barrier: 59.2 ± 0.6 kcal/mol
Reaction energy: 12.3 ± 0.6 kcal/mol

Reactant: CC(F)(CO)C(N)N
Product: C/C(=C/O)C(N)N.F
Barrier: 61.3 ± 0.6 kcal/mol
Reaction energy: 11.7 ± 0.6 kcal/mol

Reactant: CC(F)(CO)C(N)N
Product: C/C(=C\O)C(N)N.F
Barrier: 66.8 ± 0.6 kcal/mol
Reaction energy: 16.8 ± 0.6 kcal/mol

Reactant: CC(F)(CO)C(N)N
Product: CC(F)CO.N=CN
Barrier: 76.8 ± 0.7 kcal/mol
Reaction energy: 14.1 ± 0.6 kcal/mol

* * *

Reactant: C=NC(=O)N=O.COCC(C)S
Product: C=N[C@@](O)(N=O)S[C@H](C)COC
Barrier: 28.3 ± 2.2 kcal/mol
Reaction energy: -15.1 ± 2.2 kcal/mol

Reactant: C=NC(=O)N=O.COCC(C)S
Product: C=N/C(=N/O)OSC(C)COC
Barrier: 28.5 ± 2.2 kcal/mol
Reaction energy: -11.9 ± 2.2 kcal/mol

* * *

Reactant: S=CCC1=CCN1
Product: C=CC(=N)CC=S
Barrier: 29.9 ± 0.5 kcal/mol
Reaction energy: -20.2 ± 0.5 kcal/mol

Reactant: S=CCC1=CCN1
Product: C1=C2NCC2SC1
Barrier: 44.7 ± 0.5 kcal/mol
Reaction energy: -12.0 ± 0.5 kcal/mol

Reactant: S=CCC1=CCN1
Product: S[C@@H]1C[C@]12C=CN2
Barrier: 50.9 ± 0.6 kcal/mol
Reaction energy: 11.1 ± 0.5 kcal/mol

Reactant: S=CCC1=CCN1
Product: S/C=C/C1=CCN1
Barrier: 54.8 ± 0.5 kcal/mol
Reaction energy: -4.1 ± 0.5 kcal/mol

Reactant: S=CCC1=CCN1
Product: SC1CC2=CCN21
Barrier: 56.2 ± 0.5 kcal/mol
Reaction energy: 26.7 ± 0.5 kcal/mol

* * *

Reactant: B/C=N/C(C)C(=C)CC
Product: [BH3-]C#[N+]C(C)C(=C)CC
Barrier: 10.6 ± 0.6 kcal/mol
Reaction energy: -8.9 ± 0.6 kcal/mol

Reactant: B/C=N/C(C)C(=C)CC
Product: BC/N=C/C.C=C=CC
Barrier: 64.0 ± 0.7 kcal/mol
Reaction energy: 33.2 ± 0.6 kcal/mol

* * *

Reactant: C[C@@H](O)C[C@H]1S[C@@H]1F
Product: C[C@@H](O)C[C@@H](F)C=S
Barrier: 58.3 ± 0.6 kcal/mol
Reaction energy: 0.6 ± 0.6 kcal/mol

Reactant: C[C@@H](O)C[C@H]1S[C@@H]1F
Product: CC(O)C/C(S)=C/F
Barrier: 58.8 ± 2.1 kcal/mol
Reaction energy: 2.4 ± 0.6 kcal/mol

Reactant: C[C@@H](O)C[C@H]1S[C@@H]1F
Product: C[C@@H](O)C[C@H](F)C=S
Barrier: 60.3 ± 0.6 kcal/mol
Reaction energy: 0.7 ± 0.6 kcal/mol

Reactant: C[C@@H](O)C[C@H]1S[C@@H]1F
Product: C[C@@H](O)/C=C/[C@@H](F)S
Barrier: 62.3 ± 0.6 kcal/mol
Reaction energy: 2.5 ± 0.6 kcal/mol

Reactant: C[C@@H](O)C[C@H]1S[C@@H]1F
Product: C[C@@H](O)/C=C\[C@@H](F)S
Barrier: 64.1 ± 0.6 kcal/mol
Reaction energy: 4.9 ± 0.6 kcal/mol

Reactant: C[C@@H](O)C[C@H]1S[C@@H]1F
Product: C/C=C/[C@H]1S[C@@H]1F.O
Barrier: 68.6 ± 0.6 kcal/mol
Reaction energy: 12.3 ± 0.6 kcal/mol

Reactant: C[C@@H](O)C[C@H]1S[C@@H]1F
Product: CC(O)CC1=CS1.F
Barrier: 78.2 ± 0.6 kcal/mol
Reaction energy: 40.8 ± 0.6 kcal/mol